Lowest calculated barriers found (gas phase, electronic energies; products apart; closed-shell steps only)

CCCSC(=S)C#CC=O

| product | barrier (kcal/mol) | reaction energy (kcal/mol) | kind |
|---|---|---|---|
| CCC=S.O=CC=C=C=S | 47.3 ± 0.7 | 26.5 ± 0.7 |  |
| C=CC.O=CC#CC(=S)S | 47.4 ± 0.7 | 28.2 ± 0.7 | loss of propene |
| CCCSC(S)=C=C=C=O | 49.0 ± 0.7 | 9.9 ± 0.7 | [1,5] hydrogen shift |
| CCCSC1=C=C(C=O)S1 | 57.4 ± 0.7 | 55.2 ± 0.7 | ring closure (ring of 4) |
| CCCS.O=C=C=C=C=S | 71.4 ± 2.1 | 39.9 ± 2.1 |  |
| O=CC1=C=C(S)SCCC1 | 73.9 ± 0.7 | -8.1 ± 0.7 |  |

---

COCN(C)[SiH2]C(C)S

| product | barrier (kcal/mol) | reaction energy (kcal/mol) | kind |
|---|---|---|---|
| C=NC.CO[SiH2]C(C)S | 36.1 ± 0.7 | 6.9 ± 0.6 |  |
| CC=S.COCN(C)[SiH3] | 66.3 ± 0.7 | 32.5 ± 0.6 |  |
| C=C[SiH2]N(C)COC.S | 69.6 ± 0.6 | 23.3 ± 0.6 | loss of hydrogen sulfide |
| C=O.CC(S)[SiH2]N(C)C | 76.5 ± 0.6 | 16.4 ± 0.6 | loss of formaldehyde |
| C.C/N=C/O[SiH2]C(C)S | 82.3 ± 2.1 | -14.0 ± 0.6 | loss of methane |
| C/C=[SiH]/N(C)COC.S | 87.7 ± 0.6 | 42.4 ± 0.6 | loss of hydrogen sulfide |
| COCN(C)[SiH2]CCS | 87.9 ± 0.6 | 3.0 ± 0.6 |  |

---

CC1=C=C(C)OC(=N)C1

| product | barrier (kcal/mol) | reaction energy (kcal/mol) | kind |
|---|---|---|---|
| C=C(C)C#CC.N=C=O | 29.4 ± 0.6 | -13.5 ± 0.6 | retro-[4+2] cycloaddition |
| CC(O)=C=C(C)CC#N | 45.6 ± 0.6 | -21.4 ± 0.6 |  |
| C=C=N.CC#CC(C)=O | 45.6 ± 0.6 | 16.6 ± 0.6 | retro-[4+2] cycloaddition |

---

COC([O-])=C=C(C)C(C)=[NH2+]

| product | barrier (kcal/mol) | reaction energy (kcal/mol) | kind |
|---|---|---|---|
| COC(O)=C=C(C)C(C)=N | 4.8 ± 0.7 | -6.7 ± 0.7 | [1,6] hydrogen shift |
| C=C(N)C(C)=C=C(O)OC | 25.5 ± 0.7 | -4.4 ± 0.7 | [1,6] hydrogen shift |
| C=C([NH3+])C(C)=C=C([O-])OC | 82.1 ± 0.7 | 41.6 ± 0.7 | [1,3] hydrogen shift |

---

N/C(=C/S)OCO

| product | barrier (kcal/mol) | reaction energy (kcal/mol) | kind |
|---|---|---|---|
| C=O.NC(=O)CS | 23.6 ± 0.5 | -7.8 ± 0.5 | loss of formaldehyde |
| C=O.N/C(O)=C/S | 48.6 ± 0.5 | 10.0 ± 0.5 | loss of formaldehyde |
| N/C([O-])=C/[SH+]CO | 49.0 ± 2.1 | 9.7 ± 0.5 | [1,4] shift of a group |
| N=C(CS)OCO | 58.8 ± 0.5 | -9.6 ± 0.5 | [1,3] hydrogen shift |

---

NCC1(CN)CCC(=O)C1

| product | barrier (kcal/mol) | reaction energy (kcal/mol) | kind |
|---|---|---|---|
| NC[C@]12CC[C@](O)(C1)NC2 | 44.9 ± 0.7 | 1.5 ± 0.7 |  |
| NCC1(CN)C=C(O)CC1 | 74.6 ± 0.7 | 10.0 ± 0.7 | [1,3] hydrogen shift |
| CC1(CN)CCC(=O)NC1 | 76.0 ± 0.7 | -16.1 ± 0.7 |  |
| CC(CN)(CN)CC=C=O | 86.9 ± 0.7 | 21.3 ± 0.7 |  |
| C=N.NCC1CCC(=O)C1 | 104.0 ± 0.7 | 22.7 ± 0.7 |  |

---

CC1(C)O[C@H]([SiH3])C(N)=N[C@H]1O

| product | barrier (kcal/mol) | reaction energy (kcal/mol) | kind |
|---|---|---|---|
| CC(C)(C=O)OC([SiH3])C(=N)N | 42.1 ± 0.8 | 12.8 ± 0.8 |  |

---

C=NC(CC)(CC)CF

| product | barrier (kcal/mol) | reaction energy (kcal/mol) | kind |
|---|---|---|---|
| C=C.CC/C(CF)=N\C | 56.9 ± 0.6 | 24.3 ± 0.6 | loss of ethylene |
| C=N[C@]1(CC)C[C@H]1C.F | 88.0 ± 0.6 | 17.6 ± 0.6 | loss of hydrogen fluoride |